Loss of ethanol, calculated (electronic energies, gas phase; products apart; closed-shell steps only; from a machine-learned potential)

barrier, reaction energy in kcal/mol
CCOC(F)(Br)C1CC1 | CCO.FC(Br)=C1CC1 | 87.5 ± 0.6 | 41.8 ± 0.6
CCOC(C)(N)O | C=C(N)O.CCO | 61.2 ± 0.5 | 22.1 ± 0.5
CCOC(S)=C=O | CCO.O=C=C=S | 46.4 ± 0.5 | 30.2 ± 2.1
CC#CC(O)CCO | CC#CC=O.CCO | 95.1 ± 0.3 | 15.1 ± 0.3
CCOC(C)(N)O | CC(=N)O.CCO | 50.7 ± 0.5 | 9.0 ± 0.5
CCOC(O)C(=O)OC | CCO.COC(=O)C=O | 49.2 ± 0.4 | 19.4 ± 0.4
CCON(C)C=N | C=NC=N.CCO | 64.1 ± 0.5 | -11.9 ± 0.5
CCOC(=O)COC | CCO.COC=C=O | 79.9 ± 0.3 | 50.6 ± 0.3
CCOC(C)(N)O | CC(N)=O.CCO | 34.0 ± 0.5 | -1.6 ± 0.5
CCOC=C=C=N | C#CC#N.CCO | 50.5 ± 0.5 | 2.5 ± 0.5
C=CCC(N)OCC | C=C/C=C/N.CCO | 61.3 ± 0.6 | 14.2 ± 0.6
C=CCC(N)OCC | C=CCC=N.CCO | 58.4 ± 0.6 | 17.9 ± 0.6